Computed reactant, transition state and product (gas phase, electronic energies; ±6 kJ/mol)

CCN1C(=O)CN2CC21Br → CCN1C(=O)CN=C1CBr

19
reactant, positions in Å
C -1.878 -0.837 -1.642
C -0.481 -0.251 -1.535
N -0.053 -0.094 -0.155
C 0.542 -1.107 0.549
O 0.695 -2.242 0.158
C 1.006 -0.504 1.868
N 0.668 0.922 1.809
C 1.378 1.709 0.771
C 0.039 1.138 0.534
Br -1.528 2.247 0.451
H -2.153 -0.953 -2.689
H -2.607 -0.187 -1.161
H -1.909 -1.815 -1.167
H 0.240 -0.911 -2.017
H -0.428 0.727 -2.009
H 2.076 -0.655 1.993
H 0.488 -0.973 2.701
H 2.200 1.236 0.246
H 1.489 2.755 1.018

19
transition state, 178 kJ/mol above the reactant
C -1.664 -0.854 -1.598
C -0.255 -0.296 -1.481
N 0.169 -0.172 -0.093
C 0.414 -1.251 0.731
O 0.355 -2.413 0.411
C 0.799 -0.649 2.070
N 0.730 0.796 1.914
C 1.216 2.048 0.206
C 0.359 1.008 0.613
Br -1.582 2.267 0.359
H -1.934 -0.935 -2.650
H -2.371 -0.193 -1.104
H -1.715 -1.843 -1.151
H 0.459 -0.948 -1.983
H -0.196 0.697 -1.922
H 1.792 -0.971 2.383
H 0.095 -0.951 2.850
H 1.814 1.970 -0.693
H 1.299 2.896 0.863

19
product, -118 kJ/mol relative to the reactant
C -1.545 -0.813 -1.578
C -0.103 -0.358 -1.426
N 0.297 -0.258 -0.031
C 0.513 -1.371 0.762
O 0.416 -2.521 0.403
C 0.894 -0.795 2.114
N 0.889 0.656 1.956
C 0.461 2.246 0.182
C 0.546 0.875 0.741
Br -1.384 2.735 -0.206
H -1.798 -0.889 -2.634
H -2.222 -0.102 -1.108
H -1.676 -1.790 -1.119
H 0.568 -1.071 -1.904
H 0.048 0.614 -1.891
H 1.879 -1.148 2.417
H 0.179 -1.102 2.876
H 1.001 2.350 -0.753
H 0.823 2.946 0.923

Changing bonds at start, saddle and product (Å; atoms numbered as listed): N7–C8 1.48, 2.17, 2.42; C9–Br10 1.92, 2.33, 2.84; C8–Br10 2.97, 2.81, 1.95